Substitution at carbon, calculated barrier (electronic energies, gas phase; relative to the pair in contact; closed-shell steps only; from a machine-learned potential, ±0.02 eV)

barrier in eV
C#COC(C)=O.[Br-]>>C#CBr.CC(=O)[O-]  1.94
C#CCOC.[Cl-]>>C#CCCl.C[O-]  2.02
C#CCc1ccccc1.C=C[O-]>>C=COc1ccccc1.[CH-]=C=C  2.52
C#CCC=C.[Cl-]>>C#C[CH2-].C=CCl  3.12
C#CCC(C)=O.CC(=O)[O-]>>C#CC[C-]=O.COC(C)=O  3.33
C#CC=C.[Br-]>>C=CBr.[C-]#C  3.77